Calculated reaction energies (gas phase, no zero-point energy; relative to separate molecules; products apart, ions in contact; closed-shell steps only; from a machine-learned potential)

reactant: C[C@@H](S)[C@@H]1CS1.O=C=C(Cl)C=O
product: C[C@@H]([S-])[C@@H]1CS1.O=CC(Cl)=C=[OH+]
reaction energy: 62.9 ± 2.2 kcal/mol


reactant: CC1C(=O)CC=C1F
product: C=C/C(F)=C(/C)C=O
reaction energy: 15.6 ± 0.6 kcal/mol

reactant: CC1C(=O)CC=C1F
product: C/C=C(F)\C=C/C=O
reaction energy: 19.8 ± 0.6 kcal/mol

reactant: CC1C(=O)CC=C1F
product: C/C=C(F)/C=C\C=O
reaction energy: 18.0 ± 0.6 kcal/mol

reactant: CC1C(=O)CC=C1F
product: CC1C(O)=CC=C1F
reaction energy: 12.1 ± 0.6 kcal/mol

reactant: CC1C(=O)CC=C1F
product: CC1=C(O)CC=C1F
reaction energy: 7.9 ± 0.6 kcal/mol

reactant: CC1C(=O)CC=C1F
product: C.O=C1C=CC(F)=C1
reaction energy: 23.9 ± 0.6 kcal/mol

reactant: CC1C(=O)CC=C1F
product: C=C/C(F)=C\CC=O
reaction energy: 22.2 ± 0.6 kcal/mol


reactant: CC[C@@]12C[C@]1(Cl)[C@@H](O)O2
product: CCC(=O)C/C(Cl)=C/O
reaction energy: -30.3 ± 0.6 kcal/mol

reactant: CC[C@@]12C[C@]1(Cl)[C@@H](O)O2
product: CC[C@@]1(O)C[C@]1(Cl)C=O
reaction energy: -18.6 ± 0.6 kcal/mol

reactant: CC[C@@]12C[C@]1(Cl)[C@@H](O)O2
product: CCC1=C(Cl)C1.O=CO
reaction energy: 14.4 ± 0.6 kcal/mol


reactant: CC(=C=N)C#CC(C)(C)S
product: CC(C)=C=C=C(C)C(=N)S
reaction energy: -10.6 ± 0.7 kcal/mol

reactant: CC(=C=N)C#CC(C)(C)S
product: CC(=C=N)/C=C1/SC1(C)C
reaction energy: -13.2 ± 0.7 kcal/mol

reactant: CC(=C=N)C#CC(C)(C)S
product: CC(=C=C1CC1(C)S)C=N
reaction energy: 5.7 ± 0.7 kcal/mol

reactant: CC(=C=N)C#CC(C)(C)S
product: C.CC(=S)C#CC(C)=C=N
reaction energy: 13.3 ± 0.7 kcal/mol

reactant: CC(=C=N)C#CC(C)(C)S
product: C#CC(C)=C=N.C=C(C)S
reaction energy: 25.6 ± 0.7 kcal/mol


reactant: CC1=C([SiH3])[C@@H](C)C[C@H]1O
product: CC1=C([SiH3])C(C)C=C1.O
reaction energy: 8.8 ± 0.6 kcal/mol

reactant: CC1=C([SiH3])[C@@H](C)C[C@H]1O
product: C/C=C(/[SiH3])C(C)CC=O
reaction energy: 12.2 ± 0.6 kcal/mol

reactant: CC1=C([SiH3])[C@@H](C)C[C@H]1O
product: CC1=CCC(C)C1=[SiH2].O
reaction energy: 28.1 ± 0.6 kcal/mol

reactant: CC1=C([SiH3])[C@@H](C)C[C@H]1O
product: C/C=C(\[SiH3])C(C)CC=O
reaction energy: 12.9 ± 0.6 kcal/mol

reactant: CC1=C([SiH3])[C@@H](C)C[C@H]1O
product: C/C(C=O)=C(\[SiH3])C(C)C
reaction energy: 10.8 ± 0.6 kcal/mol


reactant: C[C@@]1(O)C(=O)[C@@H](Cl)[C@@H]1F
product: CC1(O)C=C(Cl)C1=O.F
reaction energy: 9.4 ± 0.6 kcal/mol

reactant: C[C@@]1(O)C(=O)[C@@H](Cl)[C@@H]1F
product: C[C@]1(O)[C@@H](F)[C@@]1(Cl)C=O
reaction energy: 9.9 ± 0.6 kcal/mol

reactant: C[C@@]1(O)C(=O)[C@@H](Cl)[C@@H]1F
product: CC(=O)C(F)CCl.[C-]#[O+]
reaction energy: -13.3 ± 0.6 kcal/mol

reactant: C[C@@]1(O)C(=O)[C@@H](Cl)[C@@H]1F
product: CC1(O)C(=O)C=C1F.Cl
reaction energy: 14.1 ± 0.6 kcal/mol


reactant: COC(C)/C(O)=C(/C)OP
product: CO[C@@H](C)C(=O)[C@@H](C)OP
reaction energy: -8.6 ± 0.7 kcal/mol

reactant: COC(C)/C(O)=C(/C)OP
product: CC(=C=O)OP.CCOC
reaction energy: 28.9 ± 0.7 kcal/mol


reactant: C/C=C1/CC=NC1O
product: C/C=C(\C=O)CC=N
reaction energy: 5.7 ± 0.6 kcal/mol

reactant: C/C=C1/CC=NC1O
product: C/C=C1/CC1/N=C\O
reaction energy: 29.9 ± 0.6 kcal/mol


reactant: CPSC(=O)C(O)(O)O
product: CPOC(=S)C(O)(O)O
reaction energy: 8.9 ± 0.6 kcal/mol

reactant: CPSC(=O)C(O)(O)O
product: CPSC(=O)C(=O)O.O
reaction energy: 2.5 ± 0.6 kcal/mol

reactant: CPSC(=O)C(O)(O)O
product: CPSC1(O)OC1(O)O
reaction energy: 26.8 ± 0.6 kcal/mol

reactant: CPSC(=O)C(O)(O)O
product: CPOC(O)(O)C(=O)S
reaction energy: 5.0 ± 0.6 kcal/mol

reactant: CPSC(=O)C(O)(O)O
product: C=P.OC(=S)C(O)(O)O
reaction energy: 43.0 ± 0.6 kcal/mol

reactant: CPSC(=O)C(O)(O)O
product: C=P.O=C(S)C(O)(O)O
reaction energy: 39.2 ± 0.6 kcal/mol


reactant: C/C=C/OC=N.FC1C=CO1
product: C=C[C@@H](OC=N)[C@@H]1C[C@@H](F)O1
reaction energy: -35.8 ± 0.8 kcal/mol


reactant: CN(N)C#N
product: CN=N.[C-]#[NH+]
reaction energy: 29.2 ± 0.4 kcal/mol

reactant: CN(N)C#N
product: C=NC#N.N
reaction energy: -7.2 ± 0.3 kcal/mol

reactant: CN(N)C#N
product: CN([NH-])C#[NH+]
reaction energy: 50.5 ± 0.4 kcal/mol

reactant: CN(N)C#N
product: CN1NC1=N
reaction energy: 20.4 ± 0.4 kcal/mol

reactant: CN(N)C#N
product: N=C1CN1N
reaction energy: 27.3 ± 0.4 kcal/mol


reactant: CCN(O)C(S)(Br)OC
product: CC/[N+](O)=C(\S)OC.[Br-]
reaction energy: 0.4 ± 0.8 kcal/mol

reactant: CCN(O)C(S)(Br)OC
product: CCN(O)C(=S)Br.CO
reaction energy: 3.9 ± 0.7 kcal/mol

reactant: CCN(O)C(S)(Br)OC
product: CCN(S)C(O)(Br)OC
reaction energy: -28.3 ± 0.6 kcal/mol

reactant: CCN(O)C(S)(Br)OC
product: CCN(C)O.O=C(S)Br
reaction energy: -3.0 ± 0.6 kcal/mol

reactant: CCN(O)C(S)(Br)OC
product: C/C=N\C(S)(Br)OC.O
reaction energy: -19.5 ± 0.6 kcal/mol